Easiest reactions found, calculated (gas phase, no zero-point energy; products apart; from a machine-learned potential, ±0.7 kcal/mol)

reaction, barrier, reaction energy (kcal/mol)
C=CC(Cl)O/C=C\C#CC -> CC#CC(C=O)C/C=C/Cl | 35.8 | -12.7
C=CC(Cl)O/C=C\C#CC -> C/C=C/Cl.CC#CC=C=O | 51.8 | 7.9
C=CC(Cl)O/C=C\C#CC -> C=C=CCl.CC#CCC=O | 62.5 | 25.9
C=CCO/C=C\C(F)(F)F -> C=CCC(C=O)C(F)(F)F | 30.8 | -18.6
C=CCO/C=C\C(F)(F)F -> FC(F)(F)C1CC=COC1 | 71.8 | -27.9